Isomers by computed energy, kcal/mol (gas phase, electronic energies; best shapes found; machine-learned potential, ±0.7 kcal/mol)

C/C(=C\N)SOCC(N)O  0.0
C[C@]1(CN)O[C@H](N)COS1  0.4
CC(O)(CN)SOCC=N  7.5
C=C(N)OC(C)(CN)[SH]=O  17.6